Calculated reactions, lowest barriers found (electronic energies, gas phase; products apart, ions in contact; closed-shell steps only)

Start: O=C(O)Cc1ccc(-c2ccncc2)[nH]1

| product | barrier (kJ/mol) | reaction energy (kJ/mol) | kind |
|---|---|---|---|
| O.O=C=Cc1ccc(-c2ccncc2)[nH]1 | 320 ± 4 | 160 ± 4 | loss of water |


Start: FC(F)c1ccc(-c2cccs2)[nH]1

| product | barrier (kJ/mol) | reaction energy (kJ/mol) | kind |
|---|---|---|---|
| FC(F)C1=N/C(=C2\CC=CS2)C=C1 | 250 ± 4 | 104 ± 4 | hydrogen shift |


Start: C=C1SN(C)C1(C)CCl

| product | barrier (kJ/mol) | reaction energy (kJ/mol) | kind |
|---|---|---|---|
| C=NC(C)(CCl)C(C)=S | 208 ± 3 | -57 ± 3 |  |
| C=C1CC(C)(Cl)N(C)S1 | 262 ± 3 | -84 ± 3 |  |


Start: C=CC1(C=O)NOCO1

| product | barrier (kJ/mol) | reaction energy (kJ/mol) | kind |
|---|---|---|---|
| C/C=C(/C=O)NOC=O | 166 ± 3 | -91 ± 3 |  |
| C=C[C@@]12OCON1[C@H]2O | 262 ± 9 | 67 ± 3 |  |
| C=C/C(C=O)=N/OC=O.[H][H] | 311 ± 3 | 54 ± 3 | loss of hydrogen |


Start: CP(C)C(Cl)C[S-]

| product | barrier (kJ/mol) | reaction energy (kJ/mol) | kind |
|---|---|---|---|
| CP(C)/C=C\S.[Cl-] | 140 ± 2 | -49 ± 2 | loss of chloride |
| CP(C)/C=C/S.[Cl-] | 156 ± 2 | -40 ± 2 | loss of chloride |
| CP(C)[C-](Cl)CS | 173 ± 2 | 138 ± 2 | [1,3] hydrogen shift |
| CP(C)SC[CH-]Cl | 204 ± 2 | 137 ± 2 | [1,3] shift of a group |
| C/P=C\CSC.[Cl-] | 288 ± 9 | 6 ± 2 | loss of chloride |


Start: CC(C)(C)c1ccc(S)[nH]1

| product | barrier (kJ/mol) | reaction energy (kJ/mol) | kind |
|---|---|---|---|
| CC(C)(C)C1C=CC(S)=N1 | 201 ± 3 | 47 ± 3 | [1,5] hydrogen shift |
| CC(C)(C)C1=NC(S)C=C1 | 209 ± 3 | 57 ± 3 | [1,5] hydrogen shift |
| CC1(C)C[C@@]12C=C[C@@H](S)N2 | 353 ± 3 | 142 ± 3 |  |


Start: CC(=N)CC1(C)CON1

| product | barrier (kJ/mol) | reaction energy (kJ/mol) | kind |
|---|---|---|---|
| C=O.CC(=N)CC(C)=N | 173 ± 9 | -121 ± 3 | retro-[2+2] cycloaddition |


Start: O=CC1(Cl)OCCCS1

| product | barrier (kJ/mol) | reaction energy (kJ/mol) | kind |
|---|---|---|---|
| Cl.O=C=C1OCCCS1 | 189 ± 3 | 103 ± 3 | loss of hydrogen chloride |
| O/C=C(/Cl)OCCC=S | 215 ± 3 | 116 ± 3 |  |
| O=CCCS/C(Cl)=C\O | 270 ± 3 | 24 ± 3 |  |
| C=CCSC(O)(Cl)C=O | 318 ± 3 | 36 ± 3 |  |
| C[C@@H]1CS[C@](Cl)(C=O)O1 | 328 ± 3 | -7 ± 3 |  |
| C=CCOC(S)(Cl)C=O | 331 ± 9 | 93 ± 3 |  |


Start: COc1ccc(-c2ccc(CC#N)[nH]2)cc1

| product | barrier (kJ/mol) | reaction energy (kJ/mol) | kind |
|---|---|---|---|
| COc1ccc(C2=NC(CC#N)C=C2)cc1 | 208 ± 5 | 49 ± 5 | [1,5] hydrogen shift |


Start: O=CC(Cl)C[S-]

| product | barrier (kJ/mol) | reaction energy (kJ/mol) | kind |
|---|---|---|---|
| O=CC1CS1.[Cl-] | 12 ± 2 | -34 ± 2 | loss of chloride |
| [O-]/C=C(/Cl)CS | 148 ± 2 | 54 ± 2 | [1,3] hydrogen shift |
| O=C=CCS.[Cl-] | 166 ± 2 | -4 ± 2 | loss of chloride |
| O=C/C=C/S.[Cl-] | 167 ± 2 | -17 ± 2 | loss of chloride |
| O=CSC[CH-]Cl | 178 ± 2 | 171 ± 2 | [1,3] shift of a group |


Start: Cc1ccc(-c2ccc(N)cc2)[nH]1

| product | barrier (kJ/mol) | reaction energy (kJ/mol) | kind |
|---|---|---|---|
| CC1=NC(c2ccc(N)cc2)C=C1 | 206 ± 4 | 72 ± 4 | [1,5] hydrogen shift |


Start: N#CCc1ccc[nH]1

| product | barrier (kJ/mol) | reaction energy (kJ/mol) | kind |
|---|---|---|---|
| N#CCC1=NCC=C1 | 203 ± 2 | 54 ± 2 | [1,5] hydrogen shift |
| N#CCC1C=CC=N1 | 213 ± 2 | 61 ± 2 | [1,5] hydrogen shift |
| N=C1CC12C=CC=N2 | 301 ± 3 | 213 ± 2 |  |
| N#C[CH-]C1=CC=C[NH2+]1 | 367 ± 2 | 223 ± 3 | [1,3] hydrogen shift |
| N#C/C=C1/C=CCN1 | 374 ± 2 | 48 ± 2 | [1,5] hydrogen shift |